Calculated reaction energies (electronic energies, gas phase; products apart; closed-shell steps only; from a machine-learned potential, ±0.6 kcal/mol)

# C=CC(OC(C)=O)N(C)C
  CC(=O)OC/C=C/N(C)C   reaction energy -3 kcal/mol  ([3,3] sigmatropic shift)
  C=CC(C)=O.CN(C)C=O   reaction energy +6 kcal/mol
  CC(=O)CCC(=O)N(C)C   reaction energy -22 kcal/mol
  CN(C)[C@@H]1C=C[C@@](C)(O)O1   reaction energy +3 kcal/mol

---

# C=CCOC(=O)CC(C)(C)C
  CC(C)(C)CC(=O)OC1CC1   reaction energy +7 kcal/mol
  C=C=C.CC(C)(C)CC(=O)O   reaction energy +25 kcal/mol
  C=CCO/C(O)=C/C(C)(C)C   reaction energy +31 kcal/mol  ([1,3] hydrogen shift)
  CC(C)(C)CC1(O)C=CCO1   reaction energy +9 kcal/mol
  C=CCOC1CC(C)(C)CO1   reaction energy +19 kcal/mol

---

# C=CCOC(=O)CCF
  C=CCOC(=O)C=C.F   reaction energy +12 kcal/mol  (loss of hydrogen fluoride)
  CC1CO/C(=C/CF)O1   reaction energy +10 kcal/mol
  CC1CO/C(=C\CF)O1   reaction energy +10 kcal/mol
  C=C=C.O=C(O)CCF   reaction energy +25 kcal/mol
  C=CCO/C(O)=C\CF   reaction energy +27 kcal/mol  ([1,3] hydrogen shift)
  FCC=C1OCCCO1   reaction energy +16 kcal/mol
  C=CCO/C(O)=C/CF   reaction energy +24 kcal/mol  ([1,3] hydrogen shift)
  OC1(CCF)CC=CO1   reaction energy +2 kcal/mol
  C=CCO.O=C=CCF   reaction energy +40 kcal/mol
  C[C@@H]1COC(=O)[C@H]1CF   reaction energy -19 kcal/mol